Computed reactions, easiest found (gas phase, electronic energies; reactants and products apart; closed-shell steps only; ±0.03 eV)

reactant: CC(C)CCC(=N)NCO
product: C=O.CC(C)CCC(=N)N
barrier: 0.98 eV
reaction energy: +0.95 eV

reactant: CC(C)CCC(=N)NCO
product: CC(C)CC/C(N)=N\CO
barrier: 2.38 eV
reaction energy: +0.26 eV

reactant: CC(C)CCC(=N)NCO
product: C=NC(=N)CCC(C)C.O
barrier: 2.52 eV
reaction energy: +1.01 eV

reactant: CC(C)CCC(=N)NCO
product: CCC(C)C.N=C=NCO
barrier: 4.38 eV
reaction energy: +1.23 eV

reactant: CCC(=O)C#N.OCC1(P)CS1
product: CC[C@]1(C#N)OC[C@@](P)(CO)S1
barrier: 2.38 eV
reaction energy: -0.85 eV

reactant: C=CCC(Cc1ccc(C)cc1)C(=O)O
product: C=CCCCc1ccc(C)cc1.O=C=O
barrier: 3.44 eV
reaction energy: -0.14 eV

reactant: O=C(O)C([SiH3])COc1ccccc1
product: O=C(O)[C@H]1COC2=C[C@H](C=CC2)[SiH2]1
barrier: 2.78 eV
reaction energy: +1.37 eV

reactant: O=C(O)C([SiH3])COc1ccccc1
product: O=C=O.[SiH3]CCOc1ccccc1
barrier: 3.13 eV
reaction energy: -0.19 eV

reactant: O=C(O)C([SiH3])COc1ccccc1
product: O=CC([SiH3])C(=O)O.c1ccccc1
barrier: 4.65 eV
reaction energy: +0.33 eV

reactant: FC1C=NCC1.O=C1OCC1=S
product: F[C@H]1CCN2SC3=C(OC3)O[C@H]12
barrier: 0.69 eV
reaction energy: +0.45 eV

reactant: FC1C=NCC1.O=C1OCC1=S
product: O=C1OC=C1S[C@H]1NCC[C@@H]1F
barrier: 1.11 eV
reaction energy: -0.34 eV

reactant: FC1C=NCC1.O=C1OCC1=S
product: O[C@]1([C@H]2N=CC[C@@H]2F)OCC1=S
barrier: 1.80 eV
reaction energy: -0.42 eV

reactant: FC1C=NCC1.O=C1OCC1=S
product: OC1(N2C=C(F)CC2)OCC1=S
barrier: 1.88 eV
reaction energy: +0.13 eV

reactant: FC1C=NCC1.O=C1OCC1=S
product: F[C@H]1CC=N[C@@H]1O[C@@H]1OCC1=S
barrier: 2.01 eV
reaction energy: +0.24 eV

reactant: CS(=O)C(CF)C(=O)O
product: C[S+](O)[CH-]CF.O=C=O
barrier: 1.71 eV
reaction energy: +0.75 eV

reactant: CS(=O)C(CF)C(=O)O
product: C[S+](O)/C(CF)=C(\[O-])O
barrier: 1.83 eV
reaction energy: +0.49 eV

reactant: CS(=O)C(CF)C(=O)O
product: C[S+](O)/C(CF)=C(/[O-])O
barrier: 2.10 eV
reaction energy: +0.65 eV

reactant: CS(=O)C(CF)C(=O)O
product: [CH2-][S+](O)C(CF)C(=O)O
barrier: 2.25 eV
reaction energy: +1.29 eV

reactant: CS(=O)C(CF)C(=O)O
product: C[S+]([CH-]CF)OC(=O)O
barrier: 2.41 eV
reaction energy: +0.77 eV

reactant: CS(=O)C(CF)C(=O)O
product: C=C(C(=O)O)S(C)=O.F
barrier: 2.51 eV
reaction energy: +0.40 eV

reactant: CS(=O)C(CF)C(=O)O
product: [CH2-][S+]1OC(O)(O)C1CF
barrier: 2.75 eV
reaction energy: +1.63 eV

reactant: O=C(O)CCC([SiH3])C(=O)O
product: O=C(O)[C@H]1CC[C@H](O)O[SiH2]1
barrier: 1.92 eV
reaction energy: -0.81 eV

reactant: O=C(O)CCC([SiH3])C(=O)O
product: OC1=C([SiH3])CCC(O)(O)O1
barrier: 2.11 eV
reaction energy: +1.20 eV

reactant: O=C(O)CCC([SiH3])C(=O)O
product: OC1=CCC([SiH3])C(O)(O)O1
barrier: 2.41 eV
reaction energy: +1.43 eV

reactant: O=C(O)CCC([SiH3])C(=O)O
product: O=C(O)CCC([SiH3])=C(O)O
barrier: 3.06 eV
reaction energy: +0.99 eV

reactant: O=C(O)CCC([SiH3])C(=O)O
product: O.O=C=C([SiH3])CCC(=O)O
barrier: 3.26 eV
reaction energy: +1.38 eV

reactant: O=C(O)CCC([SiH3])C(=O)O
product: O=C(O)CCC[SiH3].O=C=O
barrier: 3.32 eV
reaction energy: -0.13 eV

reactant: O=C(O)CCC([SiH3])C(=O)O
product: O.O=C=CCC([SiH3])C(=O)O
barrier: 3.44 eV
reaction energy: +1.69 eV

reactant: O=C(O)CCC([SiH3])C(=O)O
product: O=C(O)C([SiH3])CC=C(O)O
barrier: 3.44 eV
reaction energy: +1.10 eV

reactant: C/N=C(\C)CC1=CC1S
product: C/N=C(\C)C/C=C/C=S
barrier: 1.86 eV
reaction energy: -1.47 eV